Calculated reactions, lowest barriers found (gas phase, no zero-point energy; products apart; from a machine-learned potential)

reaction, barrier, reaction energy (eV)
CCPC(=O)CC >> CC/P=C(/O)CC  2.17 ± 0.02  +0.39 ± 0.02
CCPC(=O)CC >> C=C.CCC(O)=P  2.46 ± 0.02  +1.52 ± 0.02
CCPC(=O)CC >> C/C=C(/O)PCC  2.91 ± 0.02  +0.51 ± 0.02
CCPC(=O)CC >> CCC1OP1CC  2.95 ± 0.09  +0.22 ± 0.02
CCPC(=O)CC >> CC.CCP=C=O  3.26 ± 0.02  +0.65 ± 0.02